Computed barriers and reaction energies (gas phase, electronic energies; products apart; from a machine-learned potential)

reactant: COCN(C)[CH:1]([CH3:2])[Cl:3]
product: COCN(C)[CH:1]=[CH2:2].[ClH:3]
bonds: broken C1–Cl3, C2–H4; formed Cl3–H4
barrier: 26.0 ± 0.6 kcal/mol
reaction energy: 18.4 ± 0.6 kcal/mol

reactant: CC(Cl)N(C)[CH2:3][O:2][CH3:1]
product: CC(Cl)N(C)[CH:3]=[O:2].[CH4:1]
bonds: broken C1–O2, C3–H4; formed C1–H4
barrier: 88.6 ± 2.1 kcal/mol
reaction energy: -16.0 ± 0.6 kcal/mol

reactant: CC(Cl)N(C[O:2][CH3:1])[CH3:3]
product: CC(Cl)N(C[OH:2])[CH2:3][CH3:1]
bonds: broken C1–O2, C3–H4; formed C1–C3, O2–H4
barrier: 119.5 ± 0.6 kcal/mol
reaction energy: -11.3 ± 0.6 kcal/mol


reactant: C/[C:1]([F:2])=[C:3](\C)[SiH3:4]
product: C[C:1]#[C:3]C.[F:2][SiH3:4]
bonds: broken C1–F2, C3–Si4; formed F2–Si4
barrier: 39.9 ± 0.4 kcal/mol
reaction energy: -6.6 ± 0.4 kcal/mol

reactant: C/C(=[C:1](\C)F)[SiH3:2]
product: CC([CH:1](C)F)=[SiH2:2]
bonds: broken Si2–H3; formed C1–H3
barrier: 74.7 ± 0.5 kcal/mol
reaction energy: 21.1 ± 0.4 kcal/mol

reactant: C/C(=C(/F)[CH3:1])[SiH3:2]
product: CC(C(F)=[CH2:1])=[SiH2:2].[H:3][H:4]
bonds: broken C1–H3, Si2–H4; formed H3–H4
barrier: 80.0 ± 0.4 kcal/mol
reaction energy: 55.7 ± 0.4 kcal/mol

reactant: C/C(=[C:1](\C)[F:2])[SiH3:3]
product: CC1=[C:1](C)[SiH2:3]1.[FH:2]
bonds: broken C1–F2, Si3–H4; formed C1–Si3, F2–H4
barrier: 80.2 ± 0.4 kcal/mol
reaction energy: 24.9 ± 0.4 kcal/mol